Computed reactant, transition state and product (gas phase, electronic energies; from a machine-learned potential, ±2 kJ/mol)

C[C@@H]1OC(=S)[C@H]1N → C/C=C/N.O=C=S (retro-[2+2] cycloaddition)

Reactant (Å):
C -1.8 -0.5 0.6
C -0.5 0.3 0.5
O -0.6 1.4 -0.4
C 0.5 1.1 -1.1
S 1.2 1.9 -2.3
C 0.7 -0.2 -0.4
N 1.9 -0.5 0.3
H -2.6 0.1 1.0
H -1.6 -1.4 1.2
H -2.1 -0.8 -0.4
H -0.2 0.6 1.5
H 0.4 -1.1 -1.0
H 2.6 -0.9 -0.3
H 2.3 0.3 0.7

Transition state (Å), 165 kJ/mol above it:
C -1.7 -0.6 0.6
C -0.4 -0.1 0.7
O -0.7 1.7 -0.6
C 0.3 1.2 -1.1
S 1.3 1.6 -2.3
C 0.6 -0.3 -0.3
N 2.0 -0.4 0.2
H -2.5 0.1 1.0
H -1.8 -1.5 1.3
H -2.0 -0.9 -0.4
H -0.1 0.5 1.6
H 0.4 -1.1 -1.0
H 2.6 -0.3 -0.6
H 2.2 0.4 0.8

Product (Å), at -79 kJ/mol:
C -1.6 -0.7 0.7
C -0.2 -0.4 0.9
O -1.2 2.3 -0.9
C -0.3 2.2 -1.6
S 1.0 2.0 -2.4
C 0.8 -0.7 0.0
N 2.2 -0.6 0.2
H -2.2 0.2 0.7
H -2.0 -1.3 1.4
H -1.8 -1.2 -0.3
H 0.1 0.1 1.8
H 0.5 -1.2 -0.9
H 2.7 -0.3 -0.6
H 2.4 0.1 1.0

Changing bonds at start, saddle and product (Å; atoms numbered as listed): C2–O3 1.48, 2.20, 3.42; C4–C6 1.53, 1.70, 3.45


CCC(F)(Br)C(C)=C=S → CC/C(F)=C(/C)C(=S)Br ([1,3] shift of a group)

Reactant (Å):
C 1.9 -0.5 -0.1
C 1.0 0.4 -0.9
C -0.4 -0.0 -1.1
F -1.1 0.9 -1.8
Br -0.5 -1.7 -2.1
C -1.1 -0.2 0.3
C -1.2 1.0 1.1
C -1.6 -1.4 0.7
S -2.2 -2.7 1.2
H 2.9 -0.1 -0.0
H 1.5 -0.5 0.9
H 2.0 -1.5 -0.5
H 1.0 1.4 -0.5
H 1.4 0.6 -1.9
H -1.7 1.8 0.6
H -0.3 1.3 1.5
H -1.9 0.8 2.0

Transition state (Å), 130 kJ/mol above it:
C 2.0 -0.6 -0.1
C 1.3 0.4 -1.0
C -0.2 0.4 -0.8
F -0.7 1.5 -1.5
Br -0.5 -1.8 -1.9
C -1.0 0.0 0.2
C -1.8 1.0 1.1
C -1.1 -1.4 0.4
S -1.7 -2.5 1.3
H 3.1 -0.4 -0.2
H 1.7 -0.6 0.9
H 1.8 -1.6 -0.5
H 1.6 1.4 -0.6
H 1.6 0.3 -2.0
H -2.2 1.7 0.5
H -1.2 1.5 1.8
H -2.6 0.4 1.6

Product (Å), at -11 kJ/mol:
C 2.3 -0.2 -0.0
C 1.3 0.4 -1.0
C -0.0 0.7 -0.4
F -0.2 2.1 -0.2
Br -0.3 -2.3 -1.6
C -1.0 -0.0 0.1
C -2.2 0.6 0.8
C -1.0 -1.5 0.0
S -1.7 -2.4 1.2
H 3.2 -0.3 -0.5
H 2.4 0.5 0.9
H 1.9 -1.2 0.3
H 1.7 1.4 -1.4
H 1.2 -0.2 -1.9
H -2.3 1.6 0.6
H -2.0 0.5 1.9
H -3.1 0.1 0.6

Changing bonds at start, saddle and product (Å; atoms numbered as listed): C3–Br5 1.95, 2.51, 3.31; Br5–C8 3.02, 2.38, 1.93


C[C@H]1PO[C@@H](O)[C@@H]1F → C[C@@H](PO)[C@@H](F)C=O

Reactant (Å):
C -1.5 0.8 -0.7
C -0.8 0.3 0.6
P -0.9 -1.5 0.8
O 0.5 -1.8 -0.1
C 1.3 -0.6 -0.2
O 1.4 -0.3 -1.6
C 0.7 0.6 0.5
F 1.2 0.5 1.8
H -1.3 1.9 -0.8
H -2.6 0.6 -0.6
H -1.1 0.3 -1.6
H -1.2 0.8 1.5
H -0.4 -1.5 2.1
H 2.3 -0.9 0.2
H 1.7 -1.0 -2.0
H 1.0 1.5 0.1

Transition state (Å), 184 kJ/mol above it:
C -1.6 0.5 -0.7
C -0.7 0.5 0.5
P -0.6 -1.1 1.4
O 0.7 -1.7 0.5
C 1.5 -0.4 -0.4
O 1.1 -0.9 -1.6
C 0.8 0.8 0.1
F 1.5 1.3 1.2
H -1.4 -0.2 -1.4
H -2.7 0.3 -0.3
H -1.7 1.5 -1.2
H -1.0 1.3 1.2
H 0.1 -0.7 2.5
H 2.5 -0.5 -0.1
H 0.6 -1.8 -0.7
H 0.8 1.6 -0.7

Product (Å), at +35 kJ/mol:
C -1.5 0.3 -0.8
C -0.6 0.5 0.5
P -0.6 -1.0 1.5
O 0.4 -2.0 0.6
C 1.6 0.1 -0.8
O 1.3 0.0 -2.0
C 0.8 1.0 0.1
F 1.5 1.2 1.2
H -1.1 -0.5 -1.4
H -2.5 0.1 -0.5
H -1.5 1.2 -1.4
H -1.1 1.3 1.1
H 0.3 -0.6 2.5
H 2.4 -0.4 -0.3
H 0.0 -2.8 0.4
H 0.7 2.0 -0.4

Changing bonds at start, saddle and product (Å; atoms numbered as listed): O4–C5 1.42, 1.71, 2.76; O6–H15 0.96, 1.32, 3.91; O4–H15 2.43, 1.17, 0.96